Calculated reaction energies (gas phase, no zero-point energy; relative to the pair in contact; products in contact; machine-learned potential, ±3 kJ/mol)

Start: C=CN(C)C.[NH4+]
1. CC=[N+](C)C.N; ΔE = -63 kJ/mol  (hydrogen transfer between molecules)
Start: CN(C)/C=C/c1ccco1.[NH4+]
1. CN(C)/C=C/C1C=CC=[O+]1.N; ΔE = 74 kJ/mol  (hydrogen transfer between molecules)
Start: CN(C)/C=C/CC(=O)O.[NH4+]
1. C[NH+](C)/C=C/CC(=O)O.N; ΔE = 8 kJ/mol  (hydrogen transfer between molecules)
2. C[N+](C)=C/C=C\C(O)O.N; ΔE = 85 kJ/mol
Start: CN(C)/C=C/C(=O)O.[NH4+]
1. C[N+](C)=CC=C(O)O.N; ΔE = -2 kJ/mol  (hydrogen transfer between molecules)